Computed activation energies (gas phase, no zero-point energy; from a machine-learned potential)

Start: C=CCC(Cl)(C=C)OC
- C=CCC/C=C(\Cl)OC: barrier 156 ± 3 kJ/mol
- C=C=C(CC=C)OC.Cl: barrier 173 ± 3 kJ/mol
- C=CC/C(Cl)=C/C.C=O: barrier 212 ± 3 kJ/mol
- C=CC/C(Cl)=C\C.C=O: barrier 223 ± 3 kJ/mol
- C=C=C(Cl)OC.C=CC: barrier 328 ± 3 kJ/mol
- C=C=C(Cl)CC=C.CO: barrier 340 ± 3 kJ/mol
- C=C[C@H]1[C@H](C)[C@]1(Cl)OC: barrier 348 ± 9 kJ/mol
- CO[C@]1(Cl)C=C[C@@H](C)C1: barrier 381 ± 3 kJ/mol

* * *

Start: COOP(C)N
- COP(C)(N)=O: barrier 86 ± 9 kJ/mol
- COP(C)ON: barrier 163 ± 3 kJ/mol
- COO.CP=N: barrier 243 ± 2 kJ/mol